Calculated reactions and barriers (gas phase, no zero-point energy; relative to the pair in contact; products in contact)

CC([NH+]=[CH2:1])=[O:4].[O:2]=[CH:3][CH:5]=[O:6] → CC1=[NH+][CH2:1][O:6][C@H:5]2[O:2][C@H:3]2[O:4]1 (two become one): formed C1–O6, O2–C5, C3–O4; barrier 19 ± 1 kcal/mol, energy change 0 ± 1 kcal/mol

---

C=[N+]([O-])[O-:3].CC(=O)[O:2][C:1](=O)CCO → C=[N+]([O-])[O:3][C:1](=O)CCO.CC([O-])=[O:2] (substitution at carbon): broken C1–O2; formed C1–O3; barrier 15 ± 1 kcal/mol, energy change 3 ± 1 kcal/mol

CC(=O)O[C:2](=O)[CH2:1]CO.[O-][N+:4](=[CH2:3])[O-:5] → CC(=O)O[C:2](=O)[O-:5].O=[N:4][CH2:3][CH2:1]CO (exchange): broken C1–C2, N4–O5; formed C1–C3, C2–O5; barrier 84 ± 1 kcal/mol, energy change -32 ± 1 kcal/mol

CC(=O)OC(=O)CC[OH:1].[O-][N+:3](=[CH2:2])[O-:4] → CC(=O)OC(=O)CC[O:1][CH2-:2].O=[N:3][OH:4] (exchange): broken O1–H5, C2–N3; formed O1–C2, H5–O4; barrier 88 ± 2 kcal/mol, energy change 58 ± 1 kcal/mol